Easiest reactions found, calculated (electronic energies, gas phase; relative to separate molecules; from a machine-learned potential, ±0.7 kcal/mol)

Reactions of C=P(C)(C)C.CCC(N)=O
1. CCC(=N)OP(C)(C)(C)C; barrier -1.8 kcal/mol, ΔE -15.8 kcal/mol  (addition)

---

Reactions of C=P(C)(C)C.NCCC(N)=O
1. CP(C)(C)(C)O/C(N)=C/CN; barrier 18.6 kcal/mol, ΔE 1.4 kcal/mol  (addition)